[1,4] hydrogen shift: 6 computed examples (gas phase, no zero-point energy; closed-shell steps only)

(barrier, reaction energy; eV)
C/N=C(\C)C1(S)CC1 | C/[NH+]=C(\C)C1([S-])CC1 | 0.48 ± 0.02 | +0.40 ± 0.03
C/C=C(\CC)N/C(Cl)=C/NS | C/C=C(\CC)NC(Cl)/C=[NH+]\[S-] | 1.62 ± 0.03 | +0.09 ± 0.03
C/C(=C\Br)NN | C/C(CBr)=[NH+]/[NH-] | 1.75 ± 0.02 | +0.43 ± 0.02
O=C=C1OCNC1=S | O=Cc1oc[nH+]c1[S-] | 2.63 ± 0.03 | -0.36 ± 0.02
C=NC1=CCC1=C | C#[N+][C-]1CCC1=C | 2.67 ± 0.02 | +0.99 ± 0.02
CC(=O)C(=O)N=O | C=C([O-])C(O)=[N+]=O | 2.81 ± 0.09 | +1.35 ± 0.09